Calculated reactions (gas phase, no zero-point energy; reactants and products apart; closed-shell steps only; machine-learned potential)

reactant: C=C1/C(=C/[O:1][Cl:2])[CH2:3]OC1C
product: C=C1C(C=[O:1])=[CH:3]OC1C.[ClH:2]
bonds: broken O1–Cl2, C3–H4; formed Cl2–H4
reaction energy: -47 ± 1 kcal/mol
barrier: 12 ± 2 kcal/mol

---

reactant: C[SiH2][C:3]#[C:2]C.OC(Br)OC[OH:1]
product: C[SiH2]/[CH:3]=[C:2](\C)[O:1]COC(O)Br
bonds: broken O1–H4; formed O1–C2, H4–C3
reaction energy: -19 ± 1 kcal/mol
barrier: 50 ± 1 kcal/mol

reactant: CC#C[SiH2:3][CH3:4].OC(Br)O[CH2:2][OH:1]
product: CC#C[SiH2:3][OH:1].OC(Br)O[CH2:2][CH3:4]
bonds: broken O1–C2, Si3–C4; formed O1–Si3, C2–C4
reaction energy: -27 ± 1 kcal/mol
barrier: 84 ± 1 kcal/mol

---

reactant: CN1C[C@@]2(C#N)C[S:1][C@@:2]12[OH:3]
product: CN1CC(C#N)(C[SH:1])[C:2]1=[O:3]
bonds: broken S1–C2, O3–H4; formed S1–H4
reaction energy: -21 ± 1 kcal/mol
barrier: 18 ± 1 kcal/mol

reactant: CN1C[C@@:1]2(C#N)[CH2:2][S:3][C@@:4]12O
product: CN(C[C:1](C#N)=[CH2:2])[C:4](O)=[S:3]
bonds: broken C1–C4, C2–S3
reaction energy: -22 ± 1 kcal/mol
barrier: 30 ± 1 kcal/mol

reactant: C[N:1]1C[C@@]2(C#N)CS[C@:2]21[OH:3]
product: C[NH:1]CC1(C#N)CS[C:2]1=[O:3]
bonds: broken N1–C2, O3–H4; formed N1–H4
reaction energy: -17 ± 1 kcal/mol
barrier: 37 ± 1 kcal/mol

reactant: CN1C[C@@:1]2(C#[N:2])CS[C@@:3]12[OH:4]
product: CN1C[C:1](=C=[NH:2])CS[C:3]1=[O:4]
bonds: broken C1–C3, O4–H5; formed N2–H5
reaction energy: -13 ± 1 kcal/mol
barrier: 38 ± 1 kcal/mol

reactant: CN1C[C@@:1]2(C#N)CS[C@@:2]12[OH:3]
product: CN1C[CH:1](C#N)CS[C:2]1=[O:3]
bonds: broken C1–C2, O3–H4; formed C1–H4
reaction energy: -38 ± 1 kcal/mol
barrier: 75 ± 1 kcal/mol

---

reactant: NCN(CCl)[CH:1]1[CH2:2][O:3]1
product: NCN(CCl)[CH2:1][CH:2]=[O:3]
bonds: broken C1–O3, C2–H4; formed C1–H4
reaction energy: -20 ± 1 kcal/mol
barrier: 42 ± 1 kcal/mol

reactant: NCN(CCl)[CH:1]1[CH2:2][O:3]1
product: NCN(CCl)[C:1]([CH3:2])=[O:3]
bonds: broken C1–H4, C2–O3; formed C2–H4
reaction energy: -44 ± 1 kcal/mol
barrier: 59 ± 2 kcal/mol

reactant: ClC[N:3](C1CO1)[CH2:2][NH2:1]
product: ClC[NH:3]C1CO1.[NH:1]=[CH2:2]
bonds: broken N1–H4, C2–N3; formed N3–H4
reaction energy: 20 ± 1 kcal/mol
barrier: 63 ± 1 kcal/mol

---

reactant: N[C@H](/C=N/O)[C@@:1](F)([NH2:2])[Br:3]
product: NC(/C=N/O)[C:1](F)=[NH:2].[BrH:3]
bonds: broken C1–Br3, N2–H4; formed Br3–H4
reaction energy: 16 ± 1 kcal/mol
barrier: 23 ± 1 kcal/mol

reactant: N[C@@H](/C=N/O)[C@@:1](Br)([NH2:2])[F:3]
product: NC(/C=N/O)[C:1](Br)=[NH:2].[FH:3]
bonds: broken C1–F3, N2–H4; formed F3–H4
reaction energy: 15 ± 1 kcal/mol
barrier: 44 ± 1 kcal/mol

reactant: N[C@@H:1](/C=N/O)[C@:2](N)(Br)[F:3]
product: N[C:1](/C=N/O)=[C:2](\N)Br.[FH:3]
bonds: broken C1–H4, C2–F3; formed F3–H4
reaction energy: 11 ± 1 kcal/mol
barrier: 48 ± 1 kcal/mol

reactant: N[C@@H:1](/C=[N:2]/O)[C@@:3](F)(Br)[NH2:4]
product: F[C:3](Br)=[NH:4].N/[CH:1]=C/[NH:2]O
bonds: broken C1–C3, N4–H5; formed N2–H5
reaction energy: 38 ± 1 kcal/mol
barrier: 58 ± 1 kcal/mol

reactant: N[C@@H]([C@](N)(F)Br)/[CH:1]=[N:2]/[OH:3]
product: N[C@@H]([C@](N)(F)Br)[C:1]#[N:2].[OH2:3]
bonds: broken C1–H4, N2–O3; formed O3–H4
reaction energy: -27 ± 1 kcal/mol
barrier: 63 ± 1 kcal/mol

---

reactant: C[C@H](Cl)C(=[O:1])[C@@H:2](C)C[NH2:3]
product: CC(Cl)/C([OH:1])=[C:2](\C)C[NH2:3]
bonds: broken C2–H4, N3–H5; formed O1–H5, N3–H4
reaction energy: 7 ± 1 kcal/mol
barrier: 55 ± 1 kcal/mol

reactant: C[C@H](Cl)C(=O)[C@@H:1]([CH3:2])[CH2:3]N
product: CC(Cl)C(=O)[CH:1]=[CH2:2].N[CH3:3]
bonds: broken C1–C3, C2–H4; formed C3–H4
reaction energy: 27 ± 1 kcal/mol
barrier: 71 ± 1 kcal/mol

reactant: C[C@H:1]([Cl:2])[C:3](=O)[C@@H:4](C)CN
product: C[C@H:1]([C:3](=O)[Cl:2])[C@@H:4](C)CN
bonds: broken C1–Cl2, C3–C4; formed C1–C4, Cl2–C3
reaction energy: -5 ± 1 kcal/mol
barrier: 73 ± 1 kcal/mol

reactant: C[C@@H](CN)C(=O)[C@H:2]([CH3:1])[Cl:3]
product: CC(CN)C(=O)[CH2:2][CH2:1][Cl:3]
bonds: broken C1–H4, C2–Cl3; formed C1–Cl3, C2–H4
reaction energy: 0 ± 1 kcal/mol
barrier: 76 ± 1 kcal/mol

---

reactant: CCC([C:2]#[CH:1])=[C:3]=C[OH:4]
product: CCC1=[C:3](C=[O:4])[C:2]1=[CH2:1]
bonds: broken O4–H5; formed C1–H5, C2–C3
reaction energy: -3 ± 1 kcal/mol
barrier: 40 ± 1 kcal/mol

reactant: C#CC(CC)=[C:1]=C[OH:2]
product: C#C/C(CC)=[CH:1]\C=[O:2]
bonds: broken O2–H3; formed C1–H3
reaction energy: -26 ± 1 kcal/mol
barrier: 45 ± 1 kcal/mol

reactant: C#CC(CC)=[C:1]=[CH:2]O
product: C#C/C(CC)=[CH:1]\[C:2]O
bonds: broken C2–H3; formed C1–H3
reaction energy: 28 ± 1 kcal/mol
barrier: 61 ± 1 kcal/mol

---

reactant: C=[C:1]1C(C)=C(S)[CH2:2]1
product: C=[C:1]=C(C)C(S)=[CH2:2]
bonds: broken C1–C2
reaction energy: 8 ± 1 kcal/mol
barrier: 41 ± 1 kcal/mol

reactant: CC1=C([SH:2])CC1=[CH2:1]
product: CC1=C([CH3:1])CC1=[S:2]
bonds: broken S2–H3; formed C1–H3
reaction energy: -9 ± 1 kcal/mol
barrier: 53 ± 1 kcal/mol

reactant: CC1=C(S)[CH2:2]C1=[CH2:1]
product: CC1=C(S)[CH:2]=C1[CH3:1]
bonds: broken C2–H3; formed C1–H3
reaction energy: 33 ± 1 kcal/mol
barrier: 85 ± 1 kcal/mol

reactant: C=[C:1]1C(C)=C([SH:3])[CH2:2]1
product: C=[C:1]=C(C)C([CH3:2])=[S:3]
bonds: broken C1–C2, S3–H4; formed C2–H4
reaction energy: 1 ± 1 kcal/mol
barrier: 87 ± 1 kcal/mol